Easiest reactions found, calculated (gas phase, no zero-point energy; products apart; closed-shell steps only; from a machine-learned potential, ±0.6 kcal/mol)

# Sc1ccco1

| product | reaction energy (kcal/mol) | barrier (kcal/mol) | kind |
|---|---|---|---|
| O=C/C=C\C=S | +16 | 49 |  |
| O/C=C\C=C=S | +23 | 57 |  |
| S=C1C=CCO1 | -1 | 76 | [1,5] hydrogen shift |
| O=CC=C=CS | +29 | 82 |  |
| C=C=CC(=O)S | +18 | 83 |  |
| O=CCC=C=S | +20 | 85 |  |

# NC(=O)c1ccc(N[N+](=O)[O-])o1

| product | reaction energy (kcal/mol) | barrier (kcal/mol) | kind |
|---|---|---|---|
| NC(=O)c1ccc(/N=[N+](\[O-])O)o1 | +5 | 38 | [1,3] hydrogen shift |

# COc1ccc(-c2ccc(CC(=O)O)o2)cc1

| product | reaction energy (kcal/mol) | barrier (kcal/mol) | kind |
|---|---|---|---|
| COc1ccc(-c2ccc(C)o2)cc1.O=C=O | -9 | 74 | loss of carbon dioxide |

# CC(C)c1ccc(Cl)o1

| product | reaction energy (kcal/mol) | barrier (kcal/mol) | kind |
|---|---|---|---|
| CC(C)=C/C=C\C(=O)Cl | +1 | 69 |  |
| CC(C)C=C=CC(=O)Cl | +18 | 78 |  |
| C[C@H]1C[C@]12C=C[C@H](Cl)O2 | +23 | 81 |  |
| CC(C)=C1C=CC(Cl)O1 | +7 | 83 | [1,5] hydrogen shift |
| CC(C)C(=O)C=C=CCl | +27 | 91 |  |
| CC(C)=C=CCC(=O)Cl | +18 | 93 |  |
| C=CC.Clc1ccco1 | +29 | 116 | loss of propene |

# CP(C)c1ccc(-c2ccc(F)cc2)o1

| product | reaction energy (kcal/mol) | barrier (kcal/mol) | kind |
|---|---|---|---|
| CP(C)C(=O)C=C=Cc1ccc(F)cc1 | +33 | 96 |  |

# CC(=O)Oc1ccc(OS(=O)(=O)O)o1

| product | reaction energy (kcal/mol) | barrier (kcal/mol) | kind |
|---|---|---|---|
| CC(=O)OC1C=CC(=O)O1.O=S(=O)=O | +2 | 42 |  |
| C=C=O.O=C1CC=C(OS(=O)(=O)O)O1 | +23 | 57 | loss of ketene |
| CC(=O)OC(=O)C=C=COS(=O)(=O)O | +22 | 82 |  |